Calculated barriers for different R in [R]C=N with vinyl alcohol (addition) (gas phase, no zero-point energy; relative to separate molecules; lowest routes found; machine-learned potential, ±2 kJ/mol)

R = acetyl: C=CO.CC(=O)C=N → CC(=O)CNCC=O

| R | barrier (kJ/mol) | reaction energy (kJ/mol) |
|---|---|---|
| dimethylphosphino | 135 | -86 |
| chloromethyl | 146 | -85 |
| methoxycarbonyl | 152 | -89 |
| allyl | 154 | -82 |
| tert-butyl | 157 | -79 |
| acetyl | 161 | -86 |
| trifluoromethyl | 163 | -103 |
| bromo | 167 | -100 |
| H | 171 | -96 |
| fluoromethyl | 176 | -89 |
| cyclobutyl | 179 | -82 |
| isopropenyl | 190 | -66 |
| fluoro | 197 | -73 |